Loss of acetaldehyde, calculated (gas phase, electronic energies; products apart; closed-shell steps only)

reaction energy in kJ/mol
CN/C(N)=N/OC(C)O | CC=O.CN/C(N)=N/O | +69 ± 3
CC(O)N(N)C[SiH3] | CC=O.NNC[SiH3] | +69 ± 2
C/C(C#N)=C(/Cl)C(C)O | C/C(C#N)=C/Cl.CC=O | +63 ± 3
CC(=O)O/C=C\[C@H]1C[C@H]1C(N)=O | CC=O.NC(=O)C1C/C1=C\C=O | +165 ± 4
C=C1CC1OCC | CC1=CC1.CC=O | +59 ± 1
CN/C(N)=N/OC(C)O | CC=O.CNC(N)N=O | +188 ± 3
CCOC(C)(CC)C(C)=O | CC=O.CC[C@]1(C)O[C@@H]1C | +114 ± 2
CCO/C(CC(N)O)=N\C | C/N=C/CC(N)O.CC=O | +63 ± 3
C=COC(C)(Br)/C=C/O | CC(Br)=C=CO.CC=O | +89 ± 3
CPC(C)(Cl)C(C)=O | C/P=C(/C)Cl.CC=O | +112 ± 2
CCCC(C)OC(C)=S | CC=O.CCCC(C)=S | +87 ± 3
CCOC(CC)CC#CO | CC=O.CCCCC#CO | +26 ± 2